Calculated reactions and barriers (gas phase, no zero-point energy; ±3 kJ/mol)

Fc1c[cH:4]c(C[SiH2][CH:1]=[O:2])c[cH:3]1 → FC1=C[C@H:4]2C3=C[C@@H:3]1[O:2][C@@H:1]2[SiH2]C3 (rearrangement): formed C1–C4, O2–C3; barrier 213 kJ/mol, reaction energy 162 kJ/mol

Fc1c[cH:3]c(C[SiH2][CH:1]=[O:2])c[cH:4]1 → FC1=C[C@H:3]2C3=C[C@@H:4]1[C@H:1]([SiH2]C3)[O:2]2 (rearrangement): formed C1–C4, O2–C3; barrier 289 kJ/mol, reaction energy 244 kJ/mol

O=[CH:1][SiH2]Cc1c[cH:3]c(F)c[cH:2]1 → O=[C:1]1[SiH2]CC2=C[CH2:3]C(F)=C[CH:2]21 (rearrangement): broken C1–H4; formed C1–C2, C3–H4; barrier 297 kJ/mol, reaction energy 47 kJ/mol

Fc1c[cH:3]c(C[SiH2][CH:1]=[O:2])[cH:4]c1 → FC1=C[C@H:4]2C(=[C:3]=C1)C[SiH2][C@H:1]2[OH:2] (rearrangement): broken C3–H5; formed C1–C4, O2–H5; barrier 402 kJ/mol, reaction energy 284 kJ/mol